Computed reactions, easiest found (gas phase, no zero-point energy; reactants and products apart; closed-shell steps only; machine-learned potential)

**CC1N=C(N)N1**

| product | barrier (kcal/mol) | reaction energy (kcal/mol) |
|---|---|---|
| C/C=N/C(=N)N | 23 ± 1 | -12 ± 1 |
| C/C=N\C(=N)N | 29 ± 1 | -9 ± 1 |
| CC=N.N#CN | 56 ± 2 | 8 ± 1 |
| CC1NC(=N)N1 | 62 ± 1 | -1 ± 1 |
| CC1N=C([NH-])[NH2+]1 | 68 ± 1 | 28 ± 1 |

**C/C(=C/S)CCN**

| product | barrier (kcal/mol) | reaction energy (kcal/mol) |
|---|---|---|
| CC(C=S)CCN | 50 ± 1 | 3 ± 1 |
| C=C(C)CS.C=N | 52 ± 1 | 24 ± 1 |
| C=C(C)C=S.CN | 61 ± 2 | 21 ± 1 |
| CC1(CS)CCN1 | 95 ± 1 | 8 ± 1 |

**C=COC.CC(=O)N[Si](C)(C)C**

| product | barrier (kcal/mol) | reaction energy (kcal/mol) |
|---|---|---|
| COC(C)O/C(C)=N/[Si](C)(C)C | 42 ± 1 | -4 ± 1 |
| COC(C)O/C(C)=N\[Si](C)(C)C | 46 ± 1 | 0 ± 1 |
| COCCN(C(C)=O)[Si](C)(C)C | 80 ± 1 | -12 ± 1 |

**CSC1=C(N)CC(C)(F)C1**

| product | barrier (kcal/mol) | reaction energy (kcal/mol) |
|---|---|---|
| CSC1=C(N)C=C(C)C1.F | 57 ± 1 | 13 ± 1 |
| C.CC1(F)CC(=N)C(=S)C1 | 64 ± 2 | 16 ± 1 |

**C=C=C(CC)C(S)(Cl)C#N**

| product | barrier (kcal/mol) | reaction energy (kcal/mol) |
|---|---|---|
| CC#CCC.N#CC(=S)Cl | 37 ± 1 | 18 ± 1 |
| C=C=C(CC)C(=S)C#N.Cl | 39 ± 1 | 3 ± 1 |
| C#C/C(CC)=C(\S)C#N.Cl | 45 ± 1 | 4 ± 1 |
| CCC#CCN=C=C(S)Cl | 49 ± 1 | 26 ± 1 |
| C=C.CC#CC(S)(Cl)C#N | 61 ± 1 | 31 ± 1 |
| C=C=C(CC)C1(Cl)SC1=N | 66 ± 1 | 12 ± 1 |

**C=COC.NC(=O)C[SiH3]**

| product | barrier (kcal/mol) | reaction energy (kcal/mol) |
|---|---|---|
| COC(C)OC(=N)C[SiH3] | 38 ± 1 | -8 ± 1 |
| COC(C)O/C(N)=C\[SiH3] | 40 ± 1 | 3 ± 1 |
| COC(C)O/C(N)=C/[SiH3] | 40 ± 1 | 0 ± 1 |
| COCC[SiH2]CC(N)=O | 48 ± 1 | -29 ± 1 |
| COC(C)NC(=O)C[SiH3] | 56 ± 1 | -23 ± 1 |
| COCCOC(=N)C[SiH3] | 59 ± 1 | 2 ± 1 |
| COCCNC(=O)C[SiH3] | 76 ± 1 | -15 ± 1 |